Loss of hydrogen, calculated (electronic energies, gas phase; products apart; closed-shell steps only)

reaction energy, barrier in eV
- CC(C)=C(N)C(C)(C)CN → C=C(C)C(=N)C(C)(C)CN.[H][H]: 1.27 ± 0.03, 2.87 ± 0.03
- CC(C)=N/C=N/CBr → C=C(C)N=C=NCBr.[H][H]: 1.48 ± 0.02, 2.88 ± 0.02
- COC(C)CN[SiH2]S → CO[C@H]1CN[Si@@H](S)C1.[H][H]: 0.51 ± 0.02, 3.12 ± 0.02
- CCC(O)(CC)OCP → CCC1(CC)OCPO1.[H][H]: 0.27 ± 0.03, 3.20 ± 0.03
- C[C@H]1CCO[C@H](C)N1 → C/C=N\C(C)CC=O.[H][H]: 1.55 ± 0.02, 3.38 ± 0.02
- [C-]#[N+]NC=O → [C-]#[N+]N=C=O.[H][H]: 1.37 ± 0.02, 3.46 ± 0.02
- COC(O)N=N → COC(=O)N=N.[H][H]: 0.63 ± 0.02, 3.75 ± 0.02
- C[C@H](N)[C@H](C)N → CC(=N)C(C)N.[H][H]: 1.23 ± 0.02, 4.38 ± 0.02
- C[C@H](O)[C@H]1CNCO1 → C[C@H](O)[C@H]1C=NCO1.[H][H]: 1.18 ± 0.02, 4.69 ± 0.02